Isomers, calculated energies in kcal/mol (electronic energies, gas phase; best shapes found; machine-learned potential, ±0.6 kcal/mol)

isomer,energy
CC(=N)/C=C(\C)CC[SiH3],0.0
C=C(/C=C(\C)N)CC[SiH3],3.1
C=C(N)/C=C(\C)CC[SiH3],3.6
C=C(CC[SiH3])[C@@H]1C[C@H]1N,17.0
C[C@@H](CC[SiH3])[C@H]1CC1=N,23.4